Isomers by computed energy, kcal/mol (gas phase, electronic energies; best shapes found; from a machine-learned potential, ±0.5 kcal/mol)

isomer,energy
O=CN(CS)N=S,0.0
O=CSC/N=N/S,4.2
O=CSCNN=S,6.1
O=CSC/N=N\S,7.1
O=CSC/N=[NH+]/[S-],8.2
OC1SCN1N=S,14.4
OC([S-])[N+]1=NSC1,39.5

isomer,energy
CCC(F)(Cl)C(=S)C(N)=O,0.0
N/C(O)=C1/SCCC1(F)Cl,0.2
CCC(F)(Cl)C(=S)C(=N)O,14.0
CC[C@@](F)(Cl)[C@]1(S)OC1=N,36.6